Isomers, calculated energies in kcal/mol (gas phase, no zero-point energy; best shapes found; from a machine-learned potential, ±0.6 kcal/mol)

| isomer | energy |
|---|---|
| CC(=O)CS[C@@H]1O[C@@H]1O | 0.0 |
| C=C(O)CS[C@@H]1O[C@@H]1O | 12.1 |
| C/C([O-])=C/[S+]=C/C(O)O | 13.4 |
| CC(=O)C[SH+][CH-]OC=O | 36.3 |
| CC(=O)C/[S+]=C/C([O-])O | 46.1 |

| isomer | energy |
|---|---|
| CCCC1NCCN1 | 0.0 |
| C=NC(CCC)NC | 12.6 |
| [CH]NC(CCC)NC | 47.8 |

| isomer | energy |
|---|---|
| C[C@@H]1N[C@@](N)(ON)[C@H](C)S1 | 0.0 |
| C=C[C@@](N)(N[C@@H](C)S)ON | 23.1 |
| C=C[C@@](N)([NH2+][C@@H](C)[S-])ON | 40.0 |

| isomer | energy |
|---|---|
| [NH3+]C1CCCC1 | 0.0 |
| [NH3+]CC1CCC1 | 21.4 |
| [NH3+]CCC1CC1 | 21.6 |
| CCC[CH+]CN | 57.7 |